Calculated relative energies of isomers, kcal/mol (electronic energies, gas phase; best shapes found)

CPCOC(=O)CCl < OC1(CCl)CPCO1 < OCC1(Cl)CPCO1 < OC1(Cl)COCPC1 < O=C(CCl)CPCO < C=PCC(O)(O)CCl < OCPC/C(O)=C\Cl
0, 1 ± 1, 5 ± 1, 6 ± 1, 10 ± 1, 11 ± 1, 20 ± 1

---

CC1=C(Cl)CCS1 < CC1(Cl)C=CCS1 < C/C=C(/Cl)C(C)=S < C=CC(Cl)C(C)=S < CC(=S)C1(Cl)CC1
0, 2 ± 1, 18 ± 1, 20 ± 1, 24 ± 1

---

C/C=C1/CCC(=O)C(=S)O1 < C/C=C1\OC(=S)[C@]2(O)C[C@H]12 < C/C=C(\[O-])CCC(=O)C#[S+]
0, 10 ± 1, 52 ± 2

---

CC(=N/O)/N=C/CS < C=C(N=O)NCCS < C/C(N=O)=N/CCS < CC1=NCCS[NH+]1[O-] < C/C(N=O)=[NH+]/CC[S-]
0, 18 ± 2, 19 ± 2, 28 ± 2, 42 ± 2

---

O=C1CC2=C(CC2)C(Br)=N1 < C=C1CC/C1=C(\Br)N=C=O < O=C1N2CC3=C(CC3)C12Br
0, 2 ± 1, 41 ± 1

---

COC1(C)CCNC1 < C=NCC(C)(C)OC < [CH]NCC(C)(C)OC < C=NCC(C)(C)[OH+][CH2-]
0, 11 ± 1, 45 ± 1, 90 ± 1

---

NC(=P)CCC=O < N=C(P)CCC=O < NC1(P)CC=CO1 < NC(=P)C/C=C\O < N=C(P)C/C=C\O < NC(P)/C=C\C=O < C/C=C\OC(=N)P
0, 4 ± 1, 5 ± 1, 8 ± 1, 9 ± 1, 13 ± 1, 14 ± 1